Calculated relative energies of isomers, kJ/mol (electronic energies, gas phase; best shapes found; ±3 kJ/mol)

NC(=O)C(=S)COC(F)(F)F < N=C(O)C(=S)COC(F)(F)F < [NH2+]=C(O)/C([S-])=C/OC(F)(F)F < O=C1NC1(S)COC(F)(F)F < N=C1OC1(S)COC(F)(F)F
0, 57, 98, 155, 165

C=C(CC(C)Cl)C1C=C1 < CC(CC(C)Cl)=C1C=C1 < C[C@]1(Cl)C[C@@]1(C)C1C=C1
0, 11, 32

FC(F)(F)OCC(=S)CCl < FC(F)(F)O/C=C(\S)CCl ≈ FC(F)(F)O/C=C(/S)CCl < FC(F)(F)OC/C(S)=C\Cl < C=C(COC(F)(F)F)SCl
0, 1, 1, 5, 16

CC(F)C(Br)=C=CP=S < C=C=C(Br)C(F)CP=S < FC1CP(S)C=C=C1Br < C=C=C(Br)C(F)/C=P/S
0, 25, 44, 59

CO/C=C(/S)CCO < COCC(=S)CCO < COCC1CCOS1 < COC/C(S)=C\CO < COCC1(S)CCO1
0, 2, 10, 22, 38

COC(=O)CS(=O)[O-] < COS(=O)CC(=O)[O-] < CO/C([O-])=C/S(=O)O < CO/C([O-])=C\S(=O)O
0, 29, 62, 81

S=CCOc1ccccc1 < C=CSC1C=CC=CC1=O < C1=C[C@H]2S[C@@H]3COC2=C[C@H]13 < S=CCOC1=C=CC=CC1
0, 43, 290, 292

O=C=C1C/C1=C\F < O=C=CCC#CF < OC#CCC#CF < O=C1C2=C(C2)C1F
0, 19, 147, 195

CSC1=NCO[Si-]=[NH+]1 < CSC1N=CO[Si-]=[NH+]1 < CSC1=[NH+][SiH-]OC=N1
0, 22, 93

Cc1ccc(C(C)(C)C)s1 < CC1=C(C(C)(C)C)CC1=S < CC#C/C=C(\S)C(C)(C)C < CC#CCC(=S)C(C)(C)C < CC1=C=CC(C(C)(C)C)S1
0, 141, 190, 209, 300